[1,2] shift of a group, calculated (gas phase, electronic energies; closed-shell steps only)

(barrier; kJ/mol)
CB(OCNO)C(N)F>>C[B-](F)(C=[NH2+])OCNO  38 ± 3
N=c1ccsn1F>>N=C1C=CS(F)=N1  81 ± 9
C=C(NON)C(C)(CC)CO>>C=C([NH+](N)[O-])C(C)(CC)CO  112 ± 9
C=CCC(C)(CC)ON>>C=CCC(C)(CC)[NH2+][O-]  263 ± 9
O=C(C[N+](=O)[O-])NO>>O=NOCC(=O)NO  272 ± 2
COCP(C)CSC>>C=P(C)(CSC)OC  293 ± 9